Lowest calculated barriers found (electronic energies, gas phase; products apart; closed-shell steps only)

From CS[C@@H]1CC[C@@H](CN)C1
1. C=C1CCC(SC)C1.N; Ea = 315 ± 3 kJ/mol   energy change 52 ± 3 kJ/mol
2. CN.CSC1CC=CC1; Ea = 355 ± 9 kJ/mol   energy change 99 ± 3 kJ/mol
3. C=N.CSC1CCCC1; Ea = 441 ± 3 kJ/mol   energy change 96 ± 3 kJ/mol

---

From C=C(O)COC(C)(C)N
1. C=C(O)CO.CC(C)=N; Ea = 139 ± 3 kJ/mol   energy change 63 ± 3 kJ/mol
2. C=C(C)N.C=C(O)CO; Ea = 235 ± 3 kJ/mol   energy change 79 ± 3 kJ/mol
3. C#CCOC(C)(C)N.O; Ea = 355 ± 3 kJ/mol   energy change 144 ± 3 kJ/mol
4. C=C=O.COC(C)(C)N; Ea = 439 ± 3 kJ/mol   energy change 81 ± 3 kJ/mol